Calculated start, saddle point and product (gas phase, no zero-point energy; machine-learned potential, ±0.6 kcal/mol)

O=C(C(=S)ON=S)C1CO1 → O=NSOC(=C=S)C1CO1 ([3,3] sigmatropic shift)

Reactant (Å):
O 1.64 -0.58 0.19
C 0.73 0.03 -0.31
C 0.70 1.55 -0.23
S 0.85 2.46 -1.55
O 0.69 2.10 1.01
N 0.18 1.17 1.98
S 0.23 1.76 3.42
C -0.38 -0.61 -1.07
C -1.03 -1.78 -0.44
O -0.13 -1.93 -1.53
H -0.95 0.02 -1.74
H -2.07 -1.98 -0.66
H -0.64 -2.11 0.51

Transition state (Å), 50 kcal/mol above it:
O 1.35 -0.54 0.58
C 0.72 -0.02 -0.37
C 1.35 1.10 -0.97
S 2.22 2.12 -1.68
O 0.04 1.95 0.67
N 0.75 1.85 1.71
S 0.49 0.40 2.54
C -0.61 -0.46 -0.85
C -1.35 -1.44 -0.05
O -0.67 -1.83 -1.25
H -1.14 0.23 -1.49
H -2.43 -1.44 -0.11
H -0.90 -1.79 0.86

Product (Å), at 22 kcal/mol:
O 1.02 -0.08 0.75
C 0.40 0.18 -0.47
C 0.80 1.20 -1.20
S 1.21 2.39 -2.11
O 1.76 2.52 1.33
N 1.00 2.19 2.19
S 0.31 0.58 2.07
C -0.63 -0.78 -0.94
C -1.30 -1.71 -0.03
O -0.27 -2.16 -0.91
H -1.15 -0.46 -1.83
H -2.30 -2.04 -0.27
H -1.03 -1.72 1.02

Bond lengths, start to saddle to product (Å; atoms in order): C3-O5 1.36, 2.27, 3.02; O1-S7 4.23, 2.34, 1.64


CO[C@@H]1OC[C@@H](F)S1 → COC(F)OCC=S

Reactant (Å):
C -1.40 -1.99 1.17
O -1.36 -1.15 0.02
C -0.46 -0.12 0.17
O -0.67 0.76 -0.87
C 0.42 1.65 -0.95
C 1.74 0.88 -0.74
F 2.55 1.65 0.08
S 1.30 -0.69 -0.00
H -0.43 -2.48 1.33
H -2.16 -2.74 0.98
H -1.67 -1.41 2.06
H -0.58 0.37 1.15
H 0.37 2.13 -1.92
H 0.37 2.40 -0.17
H 2.31 0.72 -1.65

Transition state (Å), 52 kcal/mol above it:
C -1.44 -0.92 2.10
O -1.44 -0.78 0.65
C -0.71 0.16 0.20
O -0.65 0.30 -1.06
C 0.55 1.00 -1.53
C 1.72 0.06 -1.27
F 1.53 -0.07 0.31
S 1.69 -1.45 -2.06
H -0.42 -1.05 2.43
H -2.03 -1.81 2.29
H -1.90 -0.05 2.55
H -0.25 0.88 0.87
H 0.38 1.16 -2.58
H 0.63 1.93 -0.97
H 2.66 0.61 -1.27

Product (Å), at 8 kcal/mol:
C -1.62 -0.90 2.11
O -1.38 -0.82 0.71
C -0.36 0.02 0.41
O -0.31 0.08 -0.95
C 0.70 0.93 -1.45
C 1.91 0.21 -1.98
F 0.84 -0.46 0.92
S 2.15 -1.38 -2.03
H -0.79 -1.37 2.62
H -2.52 -1.50 2.23
H -1.80 0.09 2.53
H -0.48 1.01 0.87
H 0.27 1.50 -2.28
H 1.03 1.65 -0.69
H 2.67 0.90 -2.36

Bond lengths, start to saddle to product (Å; atoms in order): C3-S8 1.86, 3.66, 3.77; C6-F7 1.39, 1.60, 3.16; C3-F7 3.50, 2.26, 1.39